Easiest reactions found, calculated (gas phase, electronic energies; products apart; machine-learned potential, ±3 kJ/mol)

Start: C=CC(F)(CO)SNNC
→ C=CC(F)(S)CO.CN=N: barrier 143 kJ/mol   energy change 35 kJ/mol
→ C/C=C(\F)SNNC.C=O: barrier 205 kJ/mol   energy change 94 kJ/mol  (loss of formaldehyde)
→ CN1CCC(F)(CO)SN1: barrier 224 kJ/mol   energy change -82 kJ/mol
→ C=C/C(=C\O)SNNC.F: barrier 233 kJ/mol   energy change 30 kJ/mol  (loss of hydrogen fluoride)
→ C[C@H]1N(C)NS[C@@]1(F)CO: barrier 240 kJ/mol   energy change -85 kJ/mol
→ CNNS[C@]1(F)CO[C@@H]1C: barrier 303 kJ/mol   energy change 34 kJ/mol
→ OCC1(F)CCCNNS1: barrier 376 kJ/mol   energy change -89 kJ/mol